Computed reactions and barriers (gas phase, no zero-point energy; products apart, ions in contact; closed-shell steps only; machine-learned potential)

NC[C@@:1]12C[C@@H:2]1S[NH:3][O:4]2>>NC[C:1](C[CH:2]=S=[NH:3])=[O:4]
broken C1-C2, N3-O4
Ea = 0.98 ± 0.03 eV   ΔE -1.31 ± 0.02 eV

C([NH2:1])[C@@:2]12C[C@@H:3]1S[NH:4][O:5]2>>C1[NH:1][CH:3](S[NH2:4])C[C:2]1=[O:5]
broken N1-H6, C2-C3, N4-O5; formed N1-C3, N4-H6
Ea = 2.99 ± 0.09 eV   ΔE -2.66 ± 0.02 eV

N[CH2:1][C@@:2]12C[C@@H]1SN[O:3]2>>N/[CH:1]=[C:2]1/CC1SN[OH:3]
broken C1-H4, C2-O3; formed O3-H4
Ea = 3.55 ± 0.02 eV   ΔE +0.41 ± 0.02 eV

NC[C@]12ON[S:3][C@H:2]1[CH2:1]2>>NCC1(ON[SH:3])[CH:1]=[CH:2]1
broken C1-H4, C2-S3; formed S3-H4
Ea = 3.55 ± 0.02 eV   ΔE +1.68 ± 0.02 eV

S[C@@H]1CC(Cl)=[N:1][C@H]1[SH:2]>>S[C@@H]1CC(Cl)=[NH+:1][C@H]1[S-:2]
broken S2-H3; formed N1-H3
Ea = 1.59 ± 0.03 eV   ΔE +1.05 ± 0.02 eV

S[C@@H:1]1CC(Cl)=N[C@H:2]1[SH:3]>>S[CH2:1]C/C(Cl)=N\[CH:2]=[S:3]
broken C1-C2, S3-H4; formed C1-H4
Ea = 3.30 ± 0.02 eV   ΔE +0.57 ± 0.02 eV

S[C@@H]1N=C(Cl)[CH2:3][C@H:2]1[SH:1]>>SC(/N=C(/Cl)[CH3:3])[CH:2]=[S:1]
broken S1-H4, C2-C3; formed C3-H4
Ea = 3.59 ± 0.02 eV   ΔE +0.81 ± 0.02 eV

FC(F)(F)/[CH:1]=[CH:2]/C[SH:3]>>FC(F)(F)[CH2:1][CH:2]1C[S:3]1
broken S3-H4; formed C1-H4, C2-S3
Ea = 2.44 ± 0.02 eV   ΔE -0.25 ± 0.02 eV

FC(F)(F)/[CH:1]=C/[CH2:2][SH:3]>>FC(F)(F)[CH2:1]/C=[CH:2]\[SH:3]
broken C2-H4, S3-H5; formed C1-H5, S3-H4
Ea = 2.52 ± 0.02 eV   ΔE -0.11 ± 0.02 eV

FC(F)(F)/[CH:1]=[CH:2]/[CH2:3][SH:4]>>FC(F)(F)[C@@H:1]1[C@@H:2]([SH:4])[CH2:3]1
broken C3-S4; formed C1-C3, C2-S4
Ea = 3.20 ± 0.09 eV   ΔE +0.19 ± 0.02 eV

F[C:2](F)(/C=C/[CH2:1]S)[F:3]>>F[C:2](F)=C/C=[CH:1]\S.[FH:3]
broken C1-H4, C2-F3; formed F3-H4
Ea = 3.68 ± 0.02 eV   ΔE +1.06 ± 0.02 eV

F[C:2](F)(/[CH:1]=C/CS)[F:3]>>F[C:2](F)=[C:1]=CCS.[FH:3]
broken C1-H4, C2-F3; formed F3-H4
Ea = 3.72 ± 0.02 eV   ΔE +2.06 ± 0.02 eV

C[Si](C)(C)/C=C/c1ccc[c:1]([CH2:2][OH:3])c1>>C[Si](C)(C)/C=C/c1ccc[cH:1]c1.[CH2:2]=[O:3]
broken C1-C2, O3-H4; formed C1-H4
Ea = 3.93 ± 0.04 eV   ΔE +0.84 ± 0.04 eV

CS(=O)(=O)C/C(OO)=[O+:1]/[C:2](C)(C)C>>CS(=O)(=O)CC(OO)=[O:1].C[C+:2](C)C
broken O1-C2
Ea = 0.93 ± 0.04 eV   ΔE +0.28 ± 0.04 eV

CS(=O)(=O)[CH2:1]/[C:2](=[O+:3]/[C:6](C)(C)C)[O:4][OH:5]>>CS(=O)(=O)[CH2+:1].C[C+:6](C)C.[C:2](=[O:3])=[O:4].[OH-:5]
broken C1-C2, O3-C6, O4-O5
Ea = 2.61 ± 0.10 eV   ΔE +1.41 ± 0.10 eV

CC(C)/N=[CH:1]\[F:2]>>CC(C)[N+]#[C-:1].[FH:2]
broken C1-F2, C1-H3; formed F2-H3
Ea = 2.16 ± 0.02 eV   ΔE +0.65 ± 0.02 eV